Computed reactions and their energies (gas phase, electronic energies; reactants and products apart)

Reactions of C=CN[C@@]1(C)N[C@H]1C

| product | reaction energy (kJ/mol) | kind |
|---|---|---|
| CC1=NC1C.CC=N | 88 ± 2 |  |
| CC(=N)C(C)CC=N | -98 ± 2 |  |
| C/C=N/[C@@]1(C)N[C@H]1C | -27 ± 2 | [1,3] hydrogen shift |
| C=CNC(C)(N)C=C | -30 ± 2 |  |

---

Reactions of COC1(Cl)NS1

| product | reaction energy (kJ/mol) | kind |
|---|---|---|
| CO/C(Cl)=[NH+]/[S-] | -1 ± 2 | ring opening |
| COC1=NS1.Cl | 68 ± 2 | loss of hydrogen chloride |
| COC(=N)SCl | -97 ± 2 |  |
| CO.ClC1=NS1 | 111 ± 2 | loss of methanol |

---

Reactions of OC1=NSCC1.SC1=NCNO1

| product | reaction energy (kJ/mol) | kind |
|---|---|---|
| O=C1CCSN1.S=C1NCNO1 | -51 ± 4 |  |
| OC1CCS(SC2=NCNO2)=N1 | 63 ± 4 | addition |